Calculated reactions, lowest barriers found (electronic energies, gas phase; reactants and products apart)

# OCOB(CS)C(F)=C=CBr

| product | barrier (kcal/mol) | reaction energy (kcal/mol) | kind |
|---|---|---|---|
| OCO[B-]1=C(F)/C(=C\Br)[SH+]C1 | 32 ± 1 | 18 ± 1 | ring closure (ring of 5) |
| OCO[B-]12C[S+]1C2(F)/C=C\Br | 40 ± 1 | -16 ± 1 |  |
| C=O.OB(CS)C(F)=C=CBr | 50 ± 1 | 13 ± 1 | loss of formaldehyde |
| OCOB1CSC(Br)C=C1F | 53 ± 1 | -36 ± 1 |  |
| C=S.OCOBC(F)=C=CBr | 54 ± 1 | 37 ± 1 |  |


# C=C=C(C)C1CS1

| product | barrier (kcal/mol) | reaction energy (kcal/mol) | kind |
|---|---|---|---|
| C=C=C(C)/C=C/S | 48 ± 2 | 0 ± 1 |  |
| C=C=C(C)/C=C\S | 49 ± 2 | 1 ± 1 |  |
| C=C/C(C)=C\C=S | 51 ± 2 | -17 ± 1 |  |
| C=C=C(C)CC=S | 51 ± 1 | 3 ± 1 |  |
| CC#CCCC=S | 54 ± 1 | 2 ± 1 |  |
| C#C/C(C)=C/CS | 55 ± 1 | 3 ± 1 |  |
| C=C=C(C)C(=C)S | 61 ± 2 | 0 ± 1 |  |


# C=C(S)B(C)O.FC1=C2[CH-][S+]12

| product | barrier (kcal/mol) | reaction energy (kcal/mol) | kind |
|---|---|---|---|
| CB(O)C(=S)CC1=CSC1F | -3 ± 1 | -109 ± 1 |  |
| CB(O)C1(S)CC2(F)[C-]3C1[S+]32 | 2 ± 1 | -79 ± 1 | cycloaddition |


# C=C/C(C)=C/N.CN(O)C(=N)N

| product | barrier (kcal/mol) | reaction energy (kcal/mol) | kind |
|---|---|---|---|
| C/C(=C\N)C(C)NC(=N)N(C)O | 42 ± 1 | -15 ± 1 | addition |


# C=NOC(=C)CNO

| product | barrier (kcal/mol) | reaction energy (kcal/mol) | kind |
|---|---|---|---|
| C#N.CC(=O)CNO | 26 ± 1 | -40 ± 1 | loss of hydrogen cyanide |
| C=NOC(=C)C=N.O | 61 ± 1 | -27 ± 1 | loss of water |


# NC1C=C(Cl)C1

| product | barrier (kcal/mol) | reaction energy (kcal/mol) | kind |
|---|---|---|---|
| C=C(Cl)/C=C/N | 23 ± 1 | -14 ± 1 | ring opening |
| C=C(Cl)/C=C\N | 42 ± 1 | -13 ± 1 | ring opening |
| C=C(Cl)CC=N | 59 ± 1 | -10 ± 1 |  |
| Cl[C@@H]1C[C@H]2N[C@@H]12 | 83 ± 1 | 11 ± 1 |  |
| N[C@@H]1[C@@H]2C[C@@]12Cl | 92 ± 2 | 21 ± 1 |  |